Computed activation energies (gas phase, electronic energies; relative to separate molecules; closed-shell steps only)

reactant: C=CN(C)C.COC(=O)/C=C/Br
product: COC1=C[C@H](Br)C[C@@H](N(C)C)O1
barrier: 18.8 ± 0.8 kcal/mol

reactant: C=NN1C(F)C(=C)CC1(C)C
product: [CH]NN1C(F)C(=C)CC1(C)C
barrier: 83.3 ± 0.8 kcal/mol

reactant: C=NN1C(F)C(=C)CC1(C)C
product: C=NN(C(=C)C)C(F)C(=C)C
barrier: 110.4 ± 0.8 kcal/mol

reactant: C=C(CCF)C(C)=O
product: C=CC(=C)C(C)=O.F
barrier: 65.2 ± 0.6 kcal/mol

reactant: C=C(CCF)C(C)=O
product: C/C(O)=C1\CC1CF
barrier: 66.8 ± 2.1 kcal/mol

reactant: C=C(CCF)C(C)=O
product: C=C(O)C(=C)CCF
barrier: 68.2 ± 0.6 kcal/mol

reactant: C=C(CCF)C(C)=O
product: CC(=O)[C@]1(C)C[C@@H]1F
barrier: 70.4 ± 0.6 kcal/mol

reactant: C=C(CCF)C(C)=O
product: C[C@]12C[C@@]1(CCF)O2
barrier: 73.8 ± 0.6 kcal/mol

reactant: C=C(CCF)C(C)=O
product: C=C(C(C)=O)C(C)F
barrier: 85.1 ± 0.6 kcal/mol

reactant: CNC.COC(=O)/C=C/S(C)=O
product: CO/C([O-])=C/C([NH+](C)C)S(C)=O
barrier: 5.9 ± 0.8 kcal/mol